Lowest calculated barriers found (gas phase, electronic energies; reactants and products apart; machine-learned potential, ±3 kJ/mol)

# CC#C/C(O)=C/C(=C/N)CO
- CC#CC(=O)/C=C(\CN)CO: barrier 119 kJ/mol   ΔE = -2 kJ/mol
- CC=C=C([O-])/C=C(/C=[NH2+])CO: barrier 278 kJ/mol   ΔE = 101 kJ/mol

* * *

# CP1CC1=C=O.NB1C/C1=C\S
- CP1C[C@H]1C(=O)[C@]1(C=S)CB1N: barrier 57 kJ/mol   ΔE = -213 kJ/mol
- CP1C[C@H]1C(=O)[C@@H](S)C1=CB1N: barrier 123 kJ/mol   ΔE = -184 kJ/mol
- CP1CC1C(=O)NB1C/C1=C\S: barrier 198 kJ/mol   ΔE = -172 kJ/mol

* * *

# CC1=NOC1=O.CO/N=C1/NS1
- CON(C1=NS1)C1(C)NOC1=O: barrier 76 kJ/mol   ΔE = -70 kJ/mol

* * *

# C=C=NC1CCCB1N
- CC#N.NB1C=CCC1: barrier 152 kJ/mol   ΔE = -55 kJ/mol
- CC1=NC2CCCB2N1: barrier 205 kJ/mol   ΔE = -78 kJ/mol
- CC#[N+]C1CCC[B-]1=N: barrier 233 kJ/mol   ΔE = 208 kJ/mol
- C#C/N=C/CCCBN: barrier 330 kJ/mol   ΔE = 136 kJ/mol
- C=C=NCCCCB=N: barrier 345 kJ/mol   ΔE = 103 kJ/mol